Lowest calculated barriers found (gas phase, electronic energies; relative to separate molecules; machine-learned potential, ±0.7 kcal/mol)

Reactions of C=C/C=C/CCO.NO
→ OCCC/C=C\CNO: barrier 38.7 kcal/mol, ΔE = -13.9 kcal/mol  (addition)

Reactions of C=C/C=C/[SiH3].c1c[nH]cn1
→ [SiH3][C@H]1C=CC[C@@H]2N=CN[C@H]12: barrier 30.6 kcal/mol, ΔE = -18.1 kcal/mol  ([4+2] cycloaddition)
→ [SiH3][C@H]1C=CC[C@@H]2NC=N[C@H]12: barrier 31.0 kcal/mol, ΔE = -19.4 kcal/mol  ([4+2] cycloaddition)
→ C[C@H](/C=C/[SiH3])[C@@H]1C=NC=N1: barrier 45.5 kcal/mol, ΔE = -5.9 kcal/mol  (addition)
→ C=CC[C@H]([SiH3])[C@@H]1C=NC=N1: barrier 50.0 kcal/mol, ΔE = -2.0 kcal/mol  (addition)
→ C/C=C/C([SiH3])n1ccnc1: barrier 65.9 kcal/mol, ΔE = -15.2 kcal/mol  (addition)

Reactions of C=C/C=C/C.c1c[nH]cn1
→ C/C=C/[C@H]1C[C@H]2C=N[C@@H]1N2: barrier 30.4 kcal/mol, ΔE = -0.4 kcal/mol  ([4+2] cycloaddition)
→ C[C@H]1C=CC[C@H]2N=CN[C@@H]12: barrier 32.1 kcal/mol, ΔE = -19.8 kcal/mol  ([4+2] cycloaddition)
→ C/C=C/[C@H](C)[C@H]1C=NC=N1: barrier 44.8 kcal/mol, ΔE = -6.0 kcal/mol  (addition)
→ C=CC(C=C)C1CN=CN1: barrier 47.5 kcal/mol, ΔE = 2.4 kcal/mol  (addition)
→ C=CC(C=C)C1CNC=N1: barrier 48.3 kcal/mol, ΔE = 3.5 kcal/mol  (addition)
→ C=CCC(C)n1ccnc1: barrier 55.4 kcal/mol, ΔE = -17.2 kcal/mol  (addition)
→ C=CCC(C)C1N=CC=N1: barrier 57.8 kcal/mol, ΔE = -4.8 kcal/mol  (addition)

Reactions of C=C/C=C/O.c1c[nH]cn1
→ O[C@H]1C=CCN2C=CN[C@H]12: barrier 40.3 kcal/mol, ΔE = -0.1 kcal/mol  ([4+2] cycloaddition)
→ C=CC[C@H](O)[C@H]1C=NC=N1: barrier 47.4 kcal/mol, ΔE = -3.4 kcal/mol  (addition)
→ OC=C=CCC1CNC=N1: barrier 58.3 kcal/mol, ΔE = 14.5 kcal/mol  (addition)
→ OC/C=C\Cn1ccnc1: barrier 59.3 kcal/mol, ΔE = -10.0 kcal/mol  (addition)

Reactions of C=C/C=C/CC.c1c[nH]cn1
→ CC[C@H]1C=CC[C@@H]2N=CN[C@H]12: barrier 32.4 kcal/mol, ΔE = -19.8 kcal/mol  ([4+2] cycloaddition)

Reactions of C=C/C=C/B(O)O.c1c[nH]cn1
→ C/C=C\C(B(O)O)c1c[nH]cn1: barrier 44.7 kcal/mol, ΔE = -28.3 kcal/mol  (addition)
→ C=C/C=C/B(O)OC1CNC=N1: barrier 59.4 kcal/mol, ΔE = 0.3 kcal/mol  (addition)
→ OB(O)C/C=C/Cn1ccnc1: barrier 71.3 kcal/mol, ΔE = -16.4 kcal/mol  (addition)
→ C/C=C/C(B(O)O)c1c[nH]cn1: barrier 72.5 kcal/mol, ΔE = -28.6 kcal/mol  (addition)
→ OB(O)C/C=C/Cc1c[nH]cn1: barrier 72.5 kcal/mol, ΔE = -27.0 kcal/mol  (addition)